Calculated reaction energies (gas phase, electronic energies; reactants and products apart; closed-shell steps only; from a machine-learned potential, ±0.6 kcal/mol)

COC(C)CC(F)=C=CO
* COC(C)CC#CC=O.F, reaction energy +4.2 kcal/mol
* C#C/C(F)=C\C(C)OC.O, reaction energy +14.0 kcal/mol
* C[C@@H]1C[C@](C)(F)/C(=C\O)O1, reaction energy -38.5 kcal/mol
* COC(C)C.O=CC#CF, reaction energy +36.1 kcal/mol

* * *

O=C=NSC12CN1C2
* C=NC(=C)SN=C=O, reaction energy -25.1 kcal/mol
* [O-]C1=N[S+]2N3CC32C1, reaction energy +8.9 kcal/mol
* [O-]C1=NSC2=[N+](C1)C2, reaction energy +11.1 kcal/mol
* N#COSC12CN1C2, reaction energy +28.1 kcal/mol
* OC1=NS[C@@]23CN2[C@@H]13, reaction energy +3.3 kcal/mol

* * *

C=CC(N)([SiH3])CCC
* C/C=C(\N)[SiH3].C=CC, reaction energy +15.2 kcal/mol
* CCCC1(N)CC[SiH2]1, reaction energy -6.1 kcal/mol
* C[C@@H]1CCC[C@@]1(N)[SiH3], reaction energy -17.2 kcal/mol
* C[C@@H]1C[C@@](N)([SiH3])[C@@H]1C, reaction energy +0.1 kcal/mol

* * *

C=C(C)C(=C\Cl)/C(N)=C(\N)F
* CC1(C)/C(=C\Cl)C1(N)C(=N)F, reaction energy +9.5 kcal/mol
* C=C(C)/C(=C\Cl)C(=N)[C]N.F, reaction energy +41.7 kcal/mol
* CC1=C(/C(N)=C(\N)F)C(Cl)C1, reaction energy -1.9 kcal/mol

* * *

O1[C@@H]2[SiH2][C@H]12.OCC(O)O
* OC(O)CO[SiH2]C1[CH-][OH+]1, reaction energy -8.9 kcal/mol
* [O-]/C=C/[SiH2][OH+]C(O)CO, reaction energy -47.3 kcal/mol

* * *

FCCOCCCl
* C=COCCF.Cl, reaction energy +14.1 kcal/mol
* C=COCCCl.F, reaction energy +7.7 kcal/mol
* CC(Cl)OCCF, reaction energy -7.3 kcal/mol
* C=CCl.OCCF, reaction energy +15.4 kcal/mol

* * *

[BH3-]OC(/C=C/C)=[O+]\C
* BO/C(=C\CC)OC, reaction energy -17.2 kcal/mol

* * *

C=C=CC1CCC([SiH3])=C1C
* C#CCC1([SiH3])CCC=C1C, reaction energy +3.4 kcal/mol
* C=C[C@@H]1[C@@H]2CC=C([SiH3])[C@]12C, reaction energy -5.6 kcal/mol
* C#C/C=C/C(C)=C(/[SiH3])CC, reaction energy +15.7 kcal/mol